Loss of ethane: 10 computed examples (gas phase, no zero-point energy; products apart; closed-shell steps only)

(barrier, reaction energy; kcal/mol)
- CCC(=O)/C=C(\O)[Si](C)(C)C → CC.C[Si](C)(C)C(=O)C=C=O: 66.6 ± 0.8, 28.0 ± 0.8
- CCCNC(C)CS → C=NC(C)CS.CC: 110.0 ± 0.6, 17.8 ± 0.6
- C=NC/C(=C/Cl)C(C)(O)CC → C=NC/C(=C/Cl)C(C)=O.CC: 91.2 ± 0.8, 11.6 ± 0.8
- C=C(CC)CCCC → C=CC(=C)CC.CC: 94.4 ± 2.0, 19.7 ± 0.3
- C=C=C(N=O)C(O)CC → C=C=C(C=O)N=O.CC: 92.5 ± 0.6, 18.2 ± 0.6
- CC[C@@](N)(O)[C@@H](Cl)OC → CC.COC(Cl)C(N)=O: 81.6 ± 0.6, 1.8 ± 0.6
- CCC(N)(CO)N(C)N → CC.CN(N)C(=N)CO: 96.2 ± 0.6, 9.0 ± 0.6
- CCOC(C)C(F)=S → CC.CC(=O)C(F)=S: 93.1 ± 2.1, 6.2 ± 0.6
- C/C=C/NC(CC)CC → C/C=C/N=C\CC.CC: 103.5 ± 0.6, 18.6 ± 0.6
- CCC(C)(O)CCCN → CC.CC(=O)CCCN: 87.2 ± 0.6, 7.1 ± 0.6